Calculated start, saddle point and product (gas phase, no zero-point energy; ±2 kcal/mol)

C[C@@H](N=C=C=S)[C@@H](O)Br → Br.CC(C=O)N=C=C=S (loss of hydrogen bromide)

15
reactant, positions in Å
C -0.392 -1.693 -0.294
C -0.140 -0.199 -0.223
N -0.029 0.197 1.183
C -0.871 0.990 1.643
C -1.633 1.783 2.300
S -2.620 2.772 3.020
C 1.116 0.226 -0.960
O 1.216 1.601 -0.880
Br 2.732 -0.636 -0.230
H -1.359 -1.924 0.150
H 0.381 -2.233 0.246
H -0.401 -2.025 -1.332
H -0.954 0.348 -0.711
H 1.083 -0.138 -1.986
H 2.005 1.886 -1.347

15
transition state, 32.4 kcal/mol above the reactant
C -0.276 -1.657 -0.031
C -0.301 -0.129 -0.155
N -0.322 0.476 1.170
C -1.250 1.261 1.448
C -2.077 2.093 1.967
S -3.150 3.118 2.477
C 0.897 0.305 -0.906
O 1.619 1.248 -0.469
Br 3.369 -0.868 -1.331
H -1.194 -1.984 0.449
H 0.581 -1.962 0.562
H -0.203 -2.113 -1.016
H -1.165 0.173 -0.765
H 1.097 -0.122 -1.881
H 2.506 1.113 -0.938

15
product, +9.0 kcal/mol relative to the reactant
C -0.648 -1.720 0.220
C -0.415 -0.229 0.006
N -0.524 0.466 1.282
C -1.292 1.443 1.367
C -2.021 2.449 1.679
S -2.956 3.681 1.952
C 0.957 -0.006 -0.585
O 1.773 0.774 -0.157
Br 4.071 0.194 -2.451
H -1.662 -1.892 0.570
H 0.046 -2.102 0.967
H -0.505 -2.263 -0.714
H -1.129 0.158 -0.732
H 1.173 -0.620 -1.477
H 3.265 0.620 -1.345

Bond lengths, start to saddle to product (Å; atoms in order): C7–Br9 1.97, 2.77, 3.64; O8–H15 0.96, 1.01, 1.91; Br9–H15 2.85, 2.20, 1.43